Loss of methanethiol, calculated (electronic energies, gas phase; products apart; closed-shell steps only; from a machine-learned potential)

(reaction energy, barrier; eV)
- CSN(C)CC1(C)CC1 → C/N=C/C1(C)CC1.CS: +0.28 ± 0.03, 2.80 ± 0.09
- CCC1=CCC(C)(SC)C1 → C=C1CC=C(CC)C1.CS: +1.06 ± 0.03, 3.02 ± 0.09
- CSC(=S)CO → CS.S=C1CO1: +1.88 ± 0.02, 3.01 ± 0.02
- CSCCC(=O)O → C=CC(=O)O.CS: +0.99 ± 0.02, 2.79 ± 0.02
- CS/C(C)=C\O → C=C=CO.CS: +1.92 ± 0.02, 3.68 ± 0.02
- CSC(CC(C)(C)C)C(=O)O → CC(C)(C)/C=C/C(=O)O.CS: +0.82 ± 0.03, 2.88 ± 0.09
- CS[C@@]1(C)C[C@@]1(C)C[SiH3] → C=C1CC1(C)C[SiH3].CS: +1.49 ± 0.03, 3.49 ± 0.03
- CS/C(=C\N)C(C)O → CC(O)=C=CN.CS: +1.62 ± 0.02, 3.91 ± 0.02